Computed reactions, easiest found (gas phase, electronic energies; reactants and products apart; closed-shell steps only; ±0.018 eV)

C=CCCF.O

| product | barrier (eV) | reaction energy (eV) |
|---|---|---|
| CC(O)CCF | 2.39 | -0.70 |
| C=CCCO.F | 2.72 | 0.00 |